Calculated reaction path (gas phase, no zero-point energy; machine-learned potential, ±3 kJ/mol)

C/C=N/C(O)=N/C(=O)Cl → C/C=N/C(=O)/N=C(\O)Cl ([1,5] hydrogen shift)

14
reactant, positions in Å
C -2.528 0.200 -1.262
C -1.222 -0.107 -0.630
N -0.281 0.752 -0.603
C 0.879 0.398 0.062
O 1.961 0.695 -0.609
N 0.812 -0.128 1.259
C 2.008 -0.378 1.871
O 3.133 -0.166 1.467
Cl 1.794 -1.102 3.446
H -2.540 1.218 -1.637
H -2.716 -0.497 -2.080
H -3.327 0.060 -0.534
H -1.081 -1.095 -0.190
H 2.722 0.453 -0.027

14
transition state, 23 kJ/mol above the reactant
C -2.440 0.301 -1.471
C -1.094 0.294 -0.845
N -0.565 -0.783 -0.419
C 0.678 -0.687 0.190
O 1.566 -1.506 -0.150
N 0.829 0.261 1.156
C 2.010 0.234 1.735
O 2.962 -0.565 1.487
Cl 2.303 1.406 2.956
H -2.375 0.688 -2.488
H -2.860 -0.700 -1.483
H -3.095 0.973 -0.915
H -0.568 1.246 -0.760
H 2.492 -1.186 0.643

14
product, 18 kJ/mol relative to the reactant
C -2.468 0.337 -1.443
C -1.108 0.293 -0.848
N -0.599 -0.797 -0.431
C 0.676 -0.742 0.131
O 1.538 -1.540 -0.233
N 0.841 0.223 1.121
C 1.987 0.220 1.712
O 2.996 -0.574 1.510
Cl 2.282 1.388 2.928
H -2.416 0.729 -2.460
H -2.916 -0.651 -1.453
H -3.093 1.023 -0.870
H -0.557 1.233 -0.779
H 2.680 -1.169 0.753

Changing bonds at start, saddle and product (Å; atoms numbered as listed): O5-H14 0.99, 1.26, 1.55; O8-H14 1.67, 1.15, 1.01